Addition: 6 computed examples (gas phase, no zero-point energy; relative to separate molecules; machine-learned potential, ±0.6 kcal/mol)

(barrier, reaction energy; kcal/mol)
C=[O+][O-].CS → OOCCS: 22.5, -52.2
C=CC=C.CC(=O)CS → C=CCCO/C(C)=C/S: 45.1, -2.5
NN.O=C(O)CCS → NNC(O)(O)CCS: 36.2, -2.9
CBC.CC(=O)CS → CB(C)OC(C)CS: 2.4, -52.2
C=CCS.O=[N+]([O-])O → O=[N+]([O-])OCCCS: 33.6, -17.1
C1=CCC=C1.SCS → S[CH-][SH+]C1C=CCC1: 43.9, +30.3